Computed reactions, easiest found (gas phase, electronic energies; relative to separate molecules; closed-shell steps only)

# C=C1NCN1C.CC1ON1C
* C[C@@H]1O[C@@]2(CN1C)NCN2C, reaction energy -70.8 ± 0.8 kcal/mol; barrier 43.3 ± 2.3 kcal/mol